Lowest calculated barriers found (gas phase, no zero-point energy; reactants and products apart; closed-shell steps only; machine-learned potential, ±0.6 kcal/mol)

reactant: CO[C@H](S)[C@H](C)OCC=O
product: CC(C=S)OCC=O.CO
barrier: 39.8 kcal/mol
reaction energy: 20.2 kcal/mol

reactant: CO[C@H](S)[C@H](C)OCC=O
product: C=CC(S)OC.O=CCO
barrier: 68.8 kcal/mol
reaction energy: 17.1 kcal/mol

reactant: CO[C@H](S)[C@H](C)OCC=O
product: CO[C@H](S)[C@H](C)O/C=C/O
barrier: 70.2 kcal/mol
reaction energy: 10.0 kcal/mol

reactant: CO[C@H](S)[C@H](C)OCC=O
product: CO[C@@H](C)[C@H](OC)SC=O
barrier: 73.2 kcal/mol
reaction energy: -4.1 kcal/mol

reactant: CO[C@H](S)[C@H](C)OCC=O
product: CO[C@@]1(S)[C@@H](O)CO[C@H]1C
barrier: 85.3 kcal/mol
reaction energy: -8.8 kcal/mol


reactant: CC1OCCC(F)(F)O1
product: C=COCCC(O)(F)F
barrier: 57.9 kcal/mol
reaction energy: 16.3 kcal/mol

reactant: CC1OCCC(F)(F)O1
product: CC(F)OCCC(=O)F
barrier: 59.6 kcal/mol
reaction energy: 1.2 kcal/mol

reactant: CC1OCCC(F)(F)O1
product: CC1OCC=C(F)O1.F
barrier: 67.5 kcal/mol
reaction energy: 27.5 kcal/mol

reactant: CC1OCCC(F)(F)O1
product: C=COC(F)(F)CCO
barrier: 75.4 kcal/mol
reaction energy: 24.3 kcal/mol

reactant: CC1OCCC(F)(F)O1
product: C=CC(F)(F)OC(C)O
barrier: 81.3 kcal/mol
reaction energy: 14.2 kcal/mol

reactant: CC1OCCC(F)(F)O1
product: CC(O)OCC=C(F)F
barrier: 90.6 kcal/mol
reaction energy: 31.1 kcal/mol


reactant: C[C@H]1CC[C@]1(C)SCO
product: C=O.C[C@H]1CC[C@]1(C)S
barrier: 52.9 kcal/mol
reaction energy: 18.6 kcal/mol

reactant: C[C@H]1CC[C@]1(C)SCO
product: C=S.C[C@H]1CC[C@]1(C)O
barrier: 69.9 kcal/mol
reaction energy: 23.4 kcal/mol

reactant: C[C@H]1CC[C@]1(C)SCO
product: CC1=CCC1C.OCS
barrier: 71.1 kcal/mol
reaction energy: 26.5 kcal/mol


reactant: C=CS/C=C\F.COSC
product: COCC(SC)S/C=C\F
barrier: 52.1 kcal/mol
reaction energy: -30.9 kcal/mol


reactant: CNC(C)N([SiH2]C)SC
product: C=S.CNC(C)N[SiH2]C
barrier: 61.0 kcal/mol
reaction energy: 19.9 kcal/mol

reactant: CNC(C)N([SiH2]C)SC
product: C=CN([SiH2]C)SC.CN
barrier: 71.3 kcal/mol
reaction energy: 19.6 kcal/mol

reactant: CNC(C)N([SiH2]C)SC
product: CN[C@H](C)N[Si@H](C)SC
barrier: 71.3 kcal/mol
reaction energy: -33.0 kcal/mol

reactant: CNC(C)N([SiH2]C)SC
product: CNCCN([SiH2]C)SC
barrier: 88.0 kcal/mol
reaction energy: 5.4 kcal/mol


reactant: CCC(C)(C)C(=S)CN
product: CC[C@]1(C)S[C@@]1(C)CN
barrier: 50.7 kcal/mol
reaction energy: -3.0 kcal/mol

reactant: CCC(C)(C)C(=S)CN
product: C=C.CC(C)=C(S)CN
barrier: 50.8 kcal/mol
reaction energy: 27.6 kcal/mol

reactant: CCC(C)(C)C(=S)CN
product: C=N.CCC(C)(C)[C]S
barrier: 67.9 kcal/mol
reaction energy: 71.8 kcal/mol

reactant: CCC(C)(C)C(=S)CN
product: CCC(C)C.S=C1CN1
barrier: 93.0 kcal/mol
reaction energy: 38.1 kcal/mol